Lowest calculated barriers found (gas phase, no zero-point energy; relative to separate molecules; products apart, ions in contact; closed-shell steps only)

reactant: CC(=C=N)CBr
product: Br.C=C(C)C#N
barrier: 122 ± 2 kJ/mol
reaction energy: -27 ± 2 kJ/mol

reactant: CC(=C=N)CBr
product: C=C(C)C(=N)Br
barrier: 130 ± 2 kJ/mol
reaction energy: -54 ± 2 kJ/mol

reactant: CC(=C=N)CBr
product: CC1(CBr)C=N1
barrier: 268 ± 2 kJ/mol
reaction energy: 67 ± 2 kJ/mol

reactant: CC(=C=N)CBr
product: C=C(C#N)CBr.[H][H]
barrier: 289 ± 2 kJ/mol
reaction energy: 55 ± 2 kJ/mol

reactant: CC(=C=N)CBr
product: C=C(C=N)CBr
barrier: 301 ± 2 kJ/mol
reaction energy: -30 ± 2 kJ/mol

reactant: CON=C=CCl.O=COC1CC1
product: CON(C#CCl)C(O)OC1CC1
barrier: 182 ± 4 kJ/mol
reaction energy: 68 ± 4 kJ/mol

reactant: CC/C(O)=N\SC
product: CCC(=O)NSC
barrier: 140 ± 2 kJ/mol
reaction energy: -36 ± 2 kJ/mol

reactant: CC/C(O)=N\SC
product: [CH2-][SH+]/N=C(/O)CC
barrier: 325 ± 2 kJ/mol
reaction energy: 212 ± 2 kJ/mol

reactant: CC/C(O)=N\SC
product: C.C/C=C(/O)N=S
barrier: 334 ± 2 kJ/mol
reaction energy: 150 ± 9 kJ/mol

reactant: CC/C(O)=N\SC
product: CC.CSN=C=O
barrier: 364 ± 2 kJ/mol
reaction energy: 44 ± 2 kJ/mol

reactant: CC/C(O)=N\SC
product: CC=C=NSC.O
barrier: 367 ± 2 kJ/mol
reaction energy: 146 ± 2 kJ/mol

reactant: C=N[C@@]1(N=S)CO[C@H]1N=O
product: C=N[C@@]12CO[C@H]1[N-]O[S+]=N2
barrier: 100 ± 9 kJ/mol
reaction energy: 64 ± 9 kJ/mol

reactant: C=N[C@@]1(N=S)CO[C@H]1N=O
product: C#N.O=NC1OC/C1=N/S
barrier: 105 ± 9 kJ/mol
reaction energy: -63 ± 9 kJ/mol

reactant: C=N[C@@]1(N=S)CO[C@H]1N=O
product: S/N=C1CO/C=N/O\C=N/1
barrier: 126 ± 9 kJ/mol
reaction energy: -165 ± 9 kJ/mol

reactant: C=CC/C=N\C.OC/C(Br)=N/P
product: C/N=C\C[C@@H](C)[C@](Br)(CO)N=P
barrier: 110 ± 4 kJ/mol
reaction energy: -81 ± 4 kJ/mol

reactant: C=CC/C=N\C.OC/C(Br)=N/P
product: C=CCC(NC)N(P)/C(Br)=C/O
barrier: 119 ± 4 kJ/mol
reaction energy: -60 ± 4 kJ/mol

reactant: C=CC/C=N\C.OC/C(Br)=N/P
product: C=CCC(NC)OC/C(Br)=N/P
barrier: 125 ± 4 kJ/mol
reaction energy: -64 ± 4 kJ/mol

reactant: C=CC/C=N\C.OC/C(Br)=N/P
product: C/N=C\C[C@@H](C)[C@@](Br)(CO)N=P
barrier: 135 ± 4 kJ/mol
reaction energy: -81 ± 4 kJ/mol

reactant: C=CC/C=N\C.OC/C(Br)=N/P
product: C=C/C=C/[N-]C.OCC(Br)[N+]#[PH2]
barrier: 190 ± 9 kJ/mol
reaction energy: 183 ± 9 kJ/mol

reactant: C=CC/C=N\C.OC/C(Br)=N/P
product: C/N=C\CC(C)P/N=C(\Br)CO
barrier: 190 ± 9 kJ/mol
reaction energy: -126 ± 4 kJ/mol

reactant: C=CC/C=N\C.OC/C(Br)=N/P
product: C/N=C\CC(C)OC/C(Br)=N/P
barrier: 218 ± 4 kJ/mol
reaction energy: -66 ± 4 kJ/mol

reactant: CC1=NO[C@@]2(N[C@H]2C)PC1
product: CC1=NOC(C(C)N)=PC1
barrier: 209 ± 3 kJ/mol
reaction energy: -72 ± 3 kJ/mol

reactant: CC1=NO[C@@]2(N[C@H]2C)PC1
product: C/C=C1/NC(C)(N=O)CP1
barrier: 237 ± 3 kJ/mol
reaction energy: -23 ± 3 kJ/mol

reactant: CC1=NO[C@@]2(N[C@H]2C)PC1
product: C/C(C/P=C1/NC1C)=N/O
barrier: 247 ± 3 kJ/mol
reaction energy: 51 ± 3 kJ/mol

reactant: CC1=NO[C@@]2(N[C@H]2C)PC1
product: C/C(C/P=C1\NC1C)=N/O
barrier: 260 ± 3 kJ/mol
reaction energy: 45 ± 3 kJ/mol

reactant: CC1=NO[C@@]2(N[C@H]2C)PC1
product: C[C@@H]1N[C@@]12ON[C@]1(C)CP12
barrier: 301 ± 3 kJ/mol
reaction energy: 38 ± 3 kJ/mol

reactant: CC[C@@H]1ON(C)[C@@H]1NC
product: C/N=C/NC.CCC=O
barrier: 188 ± 9 kJ/mol
reaction energy: -148 ± 3 kJ/mol

reactant: CON(C)O.O=NOF
product: CON(C)ON=O.OF
barrier: 92 ± 3 kJ/mol
reaction energy: 10 ± 3 kJ/mol

reactant: CON(C)O.O=NOF
product: CON(O)CN=O.OF
barrier: 224 ± 3 kJ/mol
reaction energy: 7 ± 3 kJ/mol

reactant: C#C/C(C=C)=C\C
product: C#CC1=CCC1C
barrier: 185 ± 1 kJ/mol
reaction energy: 42 ± 1 kJ/mol

reactant: C#C/C(C=C)=C\C
product: C=C=C(C=C)C=C
barrier: 208 ± 1 kJ/mol
reaction energy: 20 ± 1 kJ/mol

reactant: C#C/C(C=C)=C\C
product: C#C.C=C=C=CC
barrier: 334 ± 1 kJ/mol
reaction energy: 219 ± 1 kJ/mol

reactant: O=C1CSC2=CC2C1
product: O=C1CC=C[C]SC1
barrier: 100 ± 2 kJ/mol
reaction energy: 8 ± 2 kJ/mol

reactant: O=C1CSC2=CC2C1
product: C=C1C[C@@H]2C(=S)[C@@H]2O1
barrier: 147 ± 2 kJ/mol
reaction energy: 10 ± 2 kJ/mol

reactant: O=C1CSC2=CC2C1
product: C=C1CSC2(C=C2)O1
barrier: 236 ± 2 kJ/mol
reaction energy: 52 ± 2 kJ/mol

reactant: O=C1CSC2=CC2C1
product: OC1=CSC2=CC2C1
barrier: 270 ± 2 kJ/mol
reaction energy: 38 ± 2 kJ/mol

reactant: O=C1CSC2=CC2C1
product: OC1=CC2C=C2SC1
barrier: 290 ± 2 kJ/mol
reaction energy: 44 ± 2 kJ/mol

reactant: C[C@@H]1[C@H](N)CC2=CC[C@H]21
product: C=CC1=C[C@H](C)[C@H](N)C1
barrier: 119 ± 3 kJ/mol
reaction energy: -95 ± 3 kJ/mol

reactant: C[C@@H]1[C@H](N)CC2=CC[C@H]21
product: C[C@@H]1C=CC2=CC[C@H]21.N
barrier: 264 ± 3 kJ/mol
reaction energy: 66 ± 3 kJ/mol

reactant: C[C@@H]1[C@H](N)CC2=CC[C@H]21
product: CCC1CC=C1CC=N
barrier: 388 ± 3 kJ/mol
reaction energy: -1 ± 3 kJ/mol

reactant: C/C(CCl)=[O+]/[B-](F)(F)F
product: CC(F)(CCl)OB(F)F
barrier: 110 ± 3 kJ/mol
reaction energy: 26 ± 3 kJ/mol

reactant: C/C(CCl)=[O+]/[B-](F)(F)F
product: C/C(=C\Cl)OB(F)F.F
barrier: 172 ± 3 kJ/mol
reaction energy: 112 ± 3 kJ/mol

reactant: C/C(CCl)=[O+]/[B-](F)(F)F
product: C[C@@H]1[C@H](Cl)[O+]1[B-](F)(F)F
barrier: 262 ± 3 kJ/mol
reaction energy: 99 ± 3 kJ/mol

reactant: C/C(CCl)=[O+]/[B-](F)(F)F
product: CC1(Cl)CO1.FB(F)F
barrier: 312 ± 3 kJ/mol
reaction energy: 140 ± 3 kJ/mol

reactant: C/C(CCl)=[O+]/[B-](F)(F)F
product: C=C(CCl)[OH+][B-](F)(F)F
barrier: 312 ± 3 kJ/mol
reaction energy: 63 ± 3 kJ/mol